Hydrogen transfer between molecules: 4 computed examples (gas phase, electronic energies; relative to separate molecules; products in contact; closed-shell steps only; from a machine-learned potential)

(reaction energy, barrier; kJ/mol)
- C=C/N=C/NC.O=C1N/C1=C\F → C=CN/C=[NH+]\C.[O-]C1=NC/1=C\F: -23 ± 4, -14 ± 4
- C=C/N=C/NC.O=C1N/C1=C\F → C/C=N/C=[NH+]\C.[O-]C1=NC/1=C\F: 19 ± 4, 76 ± 4
- C=NC(S)CS.OCC1=C(O)C1 → C=NC(S)C[S-].OCC1CC1=[OH+]: 107 ± 9, 141 ± 4
- C=NCC#CN.NOCCCS → C=NCC=C=[NH2+].[NH-]OCCCS: 166 ± 9, 181 ± 9